[R]CC(=O)SC with phosphaethene (addition): calculated barriers for 8 substituents R (electronic energies, gas phase; relative to separate molecules; lowest routes found; ±0.7 kcal/mol)

R = dihydroxyboryl: C=P.CSC(=O)CB(O)O → C/[S+]=C(\C=[B-](O)O)OCP

R,barrier / kcal/mol,reaction energy / kcal/mol
oxiranyl,38,5
trifluoromethyl,40,8
acetamido,36,2
fluoro,42,9
dihydroxyboryl,32,1
bromo,40,5
carboxymethyl,40,7
dimethylphosphino,38,7